Loss of hydrogen sulfide, calculated (gas phase, electronic energies; products apart; closed-shell steps only; ±0.6 kcal/mol)

(reaction energy, barrier; kcal/mol)
C=C(F)/C(=N\CS)NO → C=N/C(=N\O)C(=C)F.S: +14.0, 60.0
CC(=C=O)P(O)S → CC(=C=O)P=O.S: +21.0, 36.8
CC[C@](C)(OC)[C@H](S)CS → CCC(C)(/C=C/S)OC.S: +19.4, 71.8
C[C@H](N)[C@](C)(F)S → C=C(F)C(C)N.S: +24.6, 69.5
C[C@]1(C(=N)S)N[C@H]1Cl → C[C@]1(C#N)N[C@H]1Cl.S: +9.9, 60.4
CC(S)C1=CC[SiH2]C1 → C/C=C1\C=C[SiH2]C1.S: +17.9, 64.1
C=C(F)[C@](O)(S)S[C@@H](C)OC → C=C(F)C(=O)SC(C)OC.S: 0.0, 47.1
CC(=O)COC(C)S → C=COCC(C)=O.S: +21.0, 61.1
CONC(C)/C(S)=C/N → CONC(C)=C=CN.S: +37.4, 85.4
C=CC(N)=C=C(C)S → C=CC(=N)C#CC.S: +15.9, 37.7
C[C@](N)(S)C#C[C@H]1C=N1 → CC(=N)C#CC1C=N1.S: +11.4, 39.0
CC[C@](C)(OC)[C@H](S)CS → C=C(S)C(C)(CC)OC.S: +17.5, 72.9